Computed activation energies (gas phase, no zero-point energy; closed-shell steps only; ±0.03 eV)

C[C@]12C[C@@H](O)[SiH2][C@@]1(N)C2
  CC1(C)CC(O)[SiH2]C1=N   barrier 2.49 eV
  CC1(C)CC1(N)[SiH2]C=O   barrier 4.03 eV

---

COCO/C(C)=N/OC(O)P
  COCO/C(C)=[NH+]/[O-].O=CP   barrier 1.23 eV
  COCO/C(C)=N/OC=P.O   barrier 2.41 eV
  COCO/C(C)=N/O.OC=P   barrier 2.42 eV
  COCO/C(C)=N/OC=O.P   barrier 2.67 eV